Computed reactions and barriers (gas phase, electronic energies; relative to the pair in contact; products in contact; ±0.6 kcal/mol)

C=C[O-:3].FC/C=C\[CH2:1][Cl:2] → C=C[O:3][CH2:1]/C=C\CF.[Cl-:2] (substitution at carbon): broken C1-Cl2; formed C1-O3; reaction energy -20.7 kcal/mol, activation energy 11.1 kcal/mol

C=C[O-:4].FC/[CH:1]=C\[CH2:2][Cl:3] → C=C[O:4][CH:1](C=[CH2:2])CF.[Cl-:3] (exchange): broken C2-Cl3; formed C1-O4; reaction energy -20.2 kcal/mol, activation energy 17.6 kcal/mol

C=C[O-:3].ClC/C=C\[CH2:1][F:2] → C=C[O:3][CH2:1]/C=C\CCl.[F-:2] (substitution at carbon): broken C1-F2; formed C1-O3; reaction energy 2.2 kcal/mol, activation energy 23.2 kcal/mol

* * *

[OH-:2].[SiH3]/[CH:1]=C/CCl → [OH2:2].[SiH3]/[C-:1]=C/CCl (hydrogen transfer between molecules): broken C1-H3; formed H3-O2; reaction energy -0.5 kcal/mol, activation energy 4.0 kcal/mol

[OH-:2].[SiH3]/C=C/[CH2:1]Cl → [OH2:2].[SiH3]/C=C/[CH-:1]Cl (hydrogen transfer between molecules): broken C1-H3; formed H3-O2; reaction energy -9.1 kcal/mol, activation energy 5.1 kcal/mol

[OH-:3].[SiH3]/C=C/[CH2:1][Cl:2] → [Cl-:2].[SiH3]/C=C/[CH2:1][OH:3] (substitution at carbon): broken C1-Cl2; formed C1-O3; reaction energy -40.2 kcal/mol, activation energy 9.1 kcal/mol

* * *

N#C[CH2:1]/C=C/CCl.[F-:2] → N#C[CH-:1]/C=C/CCl.[FH:2] (hydrogen transfer between molecules): broken C1-H3; formed H3-F2; reaction energy -7.3 kcal/mol, activation energy 2.3 kcal/mol

N#[C:3][CH2:2]/C=[CH:1]/CCl.[F-:4] → ClC[CH:1](C=[CH2:2])[F:4].N#[C-:3] (exchange): broken C2-C3; formed C1-F4; reaction energy 17.8 kcal/mol, activation energy 38.6 kcal/mol

N#[C:2][CH2:1]/C=C/CCl.[F-:3] → ClC/C=C/[CH2:1][F:3].N#[C-:2] (substitution at carbon): broken C1-C2; formed C1-F3; reaction energy 15.6 kcal/mol, activation energy 40.8 kcal/mol

* * *

CS/[CH:1]=C/[CH2:2][Cl:3].N#C[CH2-:4] → CS[CH:1](C=[CH2:2])[CH2:4]C#N.[Cl-:3] (exchange): broken C2-Cl3; formed C1-C4; reaction energy -51.0 kcal/mol, activation energy 13.8 kcal/mol

ClC/C=C/[S:1][CH3:2].N#C[CH2-:3] → ClC/C=C/[S-:1].N#C[CH2:3][CH3:2] (substitution at carbon): broken S1-C2; formed C2-C3; reaction energy -28.9 kcal/mol, activation energy 26.3 kcal/mol